CC(=O)O/C=C\O with 7 partners: lowest computed barriers found (gas phase, electronic energies; relative to separate molecules; ±2 kJ/mol)

barrier and reaction energy in kJ/mol
cyclopentadiene → CC(=O)O[C@H]1[C@@H](O)[C@H]2C=C[C@@H]1C2   105   -120
isoprene → C=C(C)[C@H](C)[C@H](C=O)OC(C)=O   124   -121
ozone → CC(=O)O[C@H]1OOO[C@H]1O   16   -266
methanethiol → CSC(C)(O)O/C=C\O   168   18
hydrogen fluoride → CC(=O)OCC(O)F   173   -84
hydroxyborane → CC(OBO)O/C=C\O   73   -145
1,3-butadiene → C=C[C@H](C)[C@H](C=O)OC(C)=O   141   -123